[R]C=CC#N with hydrogen bromide (addition): calculated barriers for 9 substituents R (gas phase, no zero-point energy; relative to separate molecules; lowest routes found; from a machine-learned potential, ±0.02 eV)

R = fluoro: Br.N#C/C=C\F → N=C=CC(F)Br

barrier, reaction energy (eV)
H: 1.52, +0.23
2-furyl: 1.53, +0.51
hydroxymethyl: 1.55, +0.17
2-oxopropyl: 1.57, +0.29
fluoromethyl: 1.61, +0.20
fluoro: 1.66, +0.23
cyanomethyl: 1.68, +0.23
nitro: 1.71, +0.14
cyano: 1.74, +0.37